Computed barriers for different R in [R]CC(=O)O with hydrogen fluoride (addition) (gas phase, electronic energies; relative to separate molecules; lowest routes found; machine-learned potential, ±0.6 kcal/mol)

R = oxiranyl: F.O=C(O)CC1CO1 → OC(O)(F)CC1CO1

barrier, reaction energy (kcal/mol)
- amino  31  -3
- cyclopropyl  32  -1
- mercapto  32  -3
- 4-(trifluoromethyl)phenyl  32  -1
- 4-chlorophenyl  33  -1
- vinyl  33  -1
- isopropyl  33  +2
- H  33  +1
- aminomethyl  33  +3
- oxiranyl  33  -3
- chloromethyl  33  0
- allyl  34  -1
- tert-butyl  35  +3
- methoxycarbonyl  35  -4
- 2-furyl  35  -2
- dimethylphosphino  35  0
- trifluoromethyl  36  +1
- hydroxy  36  0
- dimethylamino  36  -2